Lowest calculated barriers found (gas phase, no zero-point energy; reactants and products apart; closed-shell steps only)

**C=C(S)C(=O)F.C=C1NC(=O)S1**

| product | barrier (eV) | reaction energy (eV) |
|---|---|---|
| C=C(S)C(=O)F.CC1=NC(=O)S1 | 1.23 ± 0.04 | 0.14 ± 0.04 |
| C=C(SCC1NC(=O)S1)C(=O)F | 2.68 ± 0.04 | -0.84 ± 0.04 |

**CCO/C=N\CC=N**

| product | barrier (eV) | reaction energy (eV) |
|---|---|---|
| CCOC1N=CCN1 | 2.08 ± 0.02 | -0.38 ± 0.02 |

**CC12[CH-][S+]1O2**

| product | barrier (eV) | reaction energy (eV) |
|---|---|---|
| CC(=O)C=S | 1.06 ± 0.09 | -1.12 ± 0.02 |

**CC#CSNS.N=CC1CC1**

| product | barrier (eV) | reaction energy (eV) |
|---|---|---|
| C=C=C(SNS)C(N)C1CC1 | 1.53 ± 0.03 | -0.69 ± 0.03 |

**C=C(SC)C(F)F**

| product | barrier (eV) | reaction energy (eV) |
|---|---|---|
| CS/C(=C\F)CF | 2.97 ± 0.02 | 0.36 ± 0.02 |
| CS[C@]1(F)C[C@@H]1F | 3.35 ± 0.02 | 0.73 ± 0.02 |
| [CH-]=C([SH+]C)C(F)F | 3.51 ± 0.02 | 3.47 ± 0.02 |
| CSC(C)=C(F)F | 3.54 ± 0.02 | 0.15 ± 0.02 |
| C=C([SH+]C)[C-](F)F | 3.67 ± 0.02 | 3.60 ± 0.02 |
| C#CC(F)F.CS | 4.01 ± 0.02 | 1.79 ± 0.02 |

**CC/C(O)=N/C(=N)F**

| product | barrier (eV) | reaction energy (eV) |
|---|---|---|
| CCC(=O)/N=C(\N)F | 0.12 ± 0.02 | -0.26 ± 0.02 |
| CCC(=O)N=C=N.F | 0.99 ± 0.02 | 0.78 ± 0.02 |
| N/C(F)=N\C1(O)CC1 | 2.73 ± 0.02 | 1.22 ± 0.02 |